Computed reactant, transition state and product (gas phase, electronic energies; ±0.019 eV)

CC(C)=C=S → CC1=C(C)S1

Start (Å)
C 1.3 -0.3 -0.1
C -0.1 0.2 -0.2
C -1.2 -0.4 0.7
C -0.5 1.2 -1.0
S -0.8 2.3 -1.9
H 1.9 0.2 -0.8
H 1.3 -1.4 -0.4
H 1.7 -0.2 0.9
H -2.2 -0.0 0.6
H -0.9 -0.3 1.8
H -1.2 -1.5 0.6

Saddle point (Å), 2.51 eV above the start
C 0.7 0.8 -1.4
C 0.5 0.7 0.1
C -0.2 -1.2 0.9
C -0.5 0.4 0.9
S -1.7 1.0 1.8
H -0.1 0.2 -1.9
H 1.7 0.6 -1.7
H 0.4 1.9 -1.5
H 0.0 -1.5 1.9
H 0.6 -1.5 0.2
H -1.2 -1.6 0.6

Product (Å), 0.92 eV from the start
C 0.4 1.4 -1.4
C -0.2 0.7 -0.3
C -0.0 -1.6 1.1
C -0.3 -0.3 0.6
S -1.6 1.0 0.9
H -0.3 1.6 -2.2
H 1.2 0.8 -1.8
H 0.8 2.3 -1.1
H 0.3 -1.5 2.2
H 0.8 -2.1 0.6
H -0.9 -2.3 1.1

Bond lengths, start to saddle to product (Å; atoms in order): C1–C2 1.50, 1.46, 1.47; C1–C4 2.45, 2.57, 2.68; C2–S5 2.87, 2.82, 1.85


CCCN=C=C=N → CC/C=N\[C]C=N ([1,4] hydrogen shift)

Start (Å)
C -0.6 1.8 0.0
C -0.1 1.2 -1.3
C 0.7 -0.0 -1.1
N -0.1 -1.1 -0.5
C 0.2 -1.5 0.6
C 0.1 -2.3 1.7
N 0.4 -2.7 2.8
H -1.2 2.8 -0.2
H 0.2 2.1 0.6
H -1.3 1.2 0.5
H 0.5 1.9 -1.9
H -1.0 1.0 -1.9
H 1.6 0.2 -0.5
H 1.0 -0.4 -2.1
H -0.2 -3.4 3.1

Saddle point (Å), 1.63 eV above the start
C -0.9 1.6 0.1
C -0.1 1.1 -1.1
C 0.4 -0.3 -1.1
N -0.5 -1.3 -0.7
C -0.5 -1.9 0.3
C 0.8 -1.5 1.2
N 1.3 -1.7 2.3
H -1.2 2.6 0.0
H -0.2 1.5 1.0
H -1.8 0.9 0.2
H 0.8 1.8 -1.3
H -0.7 1.3 -2.0
H 1.1 -0.5 0.2
H 1.0 -0.6 -1.9
H 0.8 -2.4 2.8

Product (Å), 0.03 eV from the start
C -0.9 1.6 -0.1
C -0.4 1.2 -1.5
C 0.3 -0.2 -1.4
N 0.3 -0.9 -0.4
C 0.1 -1.6 0.6
C 1.1 -1.5 1.7
N 1.0 -2.2 2.8
H -1.4 2.6 -0.2
H -0.2 1.7 0.6
H -1.7 0.9 0.2
H 0.3 1.9 -1.9
H -1.2 1.1 -2.2
H 2.0 -0.9 1.5
H 0.8 -0.5 -2.3
H 0.1 -2.7 2.8

Changing bonds at start, saddle and product (Å; atoms numbered as listed): C3–H13 1.09, 1.46, 3.49; C6–H13 3.59, 1.39, 1.09